Calculated relative energies of isomers, kJ/mol (electronic energies, gas phase; best shapes found; ±1.8 kJ/mol)

CCO/C=C\C(N)=O < CCO/C(N)=C\C=O < CCO/C=C\C(=N)O < CCOC1C=C(N)O1
0, 55, 62, 149

C/[O+]=C1/CC(O)CC(=O)O1 < C/[O+]=C(/C)OC(=O)/C=C/O < C/[O+]=C(/C=C/O)OC(C)=O < COC1=CC(O)[O+]=C(C)O1
0, 35, 41, 79

CC(=N)N < C=C(N)N < C=C([NH-])[NH3+] < [CH-]=C(N)[NH3+]
0, 40, 222, 350

CCC(Cl)C[SiH3] < CC(C[SiH3])CCl < CCC([SiH3])CCl
0, 6, 16